Easiest reactions found, calculated (gas phase, no zero-point energy; products apart; machine-learned potential)

product, barrier, reaction energy (eV)

# CC(C)(F)C1=NC1
CC(C)(F)CC#N	2.36 ± 0.09	-1.89 ± 0.02
C=C(C)C1=NC1.F	2.60 ± 0.02	+0.49 ± 0.02  (loss of hydrogen fluoride)
[C-]#[N+]CC(C)(C)F	2.90 ± 0.02	-0.89 ± 0.02
CC1(C)N=C1CF	3.38 ± 0.02	+0.15 ± 0.02
CC(C)=C=NCF	3.48 ± 0.02	-0.34 ± 0.02
CC(C)=C1C=N1.F	3.49 ± 0.03	+1.14 ± 0.02  (loss of hydrogen fluoride)
C.C/C(F)=C1C=N\1	3.91 ± 0.09	+1.65 ± 0.02  (loss of methane)
# O=C1N=CCCC1(O)Cl
O=C1CCC=NC1(O)Cl	1.36 ± 0.03	+0.25 ± 0.03
Cl.O=C1N=CCC=C1O	1.88 ± 0.03	+0.49 ± 0.03  (loss of hydrogen chloride)
Cl.O=C1CCC=NC1=O	2.31 ± 0.03	+0.79 ± 0.03  (loss of hydrogen chloride)
O=C1N[C@H]2CC[C@]1(Cl)O2	2.82 ± 0.03	-0.06 ± 0.03
O=C=NCCCC(=O)Cl	2.90 ± 0.03	-0.39 ± 0.03
C=CC(O)(Cl)C(=O)N=C	3.26 ± 0.03	+1.08 ± 0.03